Calculated start, saddle point and product (electronic energies, gas phase; from a machine-learned potential, ±0.6 kcal/mol)

CC[C@@H](C)O[C@](C)(N)Cl → CCC(C)OC(C)=N.Cl (loss of hydrogen chloride)

Reactant (Å):
C -1.1 2.0 2.0
C -0.8 0.6 1.6
C 0.1 0.5 0.4
C 1.5 1.0 0.6
O 0.2 -0.9 0.1
C 0.0 -1.3 -1.2
C 0.2 -2.8 -1.3
N 0.8 -0.6 -2.1
Cl -1.8 -1.0 -1.7
H -0.3 2.6 2.3
H -1.6 2.6 1.1
H -1.9 2.1 2.8
H -0.4 0.1 2.4
H -1.8 0.1 1.3
H -0.4 1.0 -0.5
H 1.4 2.1 0.8
H 2.1 0.9 -0.3
H 1.9 0.6 1.5
H 1.2 -3.0 -1.0
H -0.5 -3.3 -0.6
H -0.0 -3.1 -2.3
H 0.7 0.4 -2.1
H 0.7 -0.9 -3.1

Transition state (Å), 12 kcal/mol above it:
C -1.1 2.0 2.0
C -0.8 0.6 1.6
C 0.1 0.5 0.4
C 1.5 1.1 0.6
O 0.3 -0.9 0.1
C 0.4 -1.3 -1.1
C 0.2 -2.8 -1.3
N 0.7 -0.6 -2.1
Cl -2.1 -1.0 -2.7
H -0.2 2.6 2.3
H -1.6 2.6 1.2
H -1.8 2.0 2.8
H -0.3 0.1 2.5
H -1.7 0.0 1.4
H -0.4 0.9 -0.4
H 1.4 2.2 0.7
H 2.1 0.9 -0.3
H 2.0 0.7 1.5
H 1.2 -3.3 -0.9
H -0.6 -3.2 -0.7
H 0.1 -3.0 -2.3
H 0.7 0.4 -2.0
H 0.2 -0.9 -2.9

Product (Å), at -1 kcal/mol:
C -0.7 2.1 2.5
C -0.6 0.6 2.0
C -0.0 0.5 0.6
C 1.4 1.1 0.4
O -0.1 -0.9 0.2
C -0.1 -1.2 -1.1
C -0.1 -2.7 -1.2
N -0.1 -0.5 -2.1
Cl -0.2 -1.7 -4.9
H 0.3 2.5 2.6
H -1.3 2.7 1.8
H -1.2 2.1 3.4
H 0.1 0.0 2.6
H -1.6 0.2 2.0
H -0.7 1.1 -0.1
H 1.4 2.1 0.6
H 1.8 0.9 -0.6
H 2.0 0.6 1.1
H 0.8 -3.1 -0.7
H -1.0 -3.1 -0.7
H -0.1 -3.0 -2.3
H -0.1 0.5 -1.9
H -0.2 -1.1 -3.7

Changing bonds at start, saddle and product (Å; atoms numbered as listed): C6-Cl9 1.91, 2.93, 3.84; N8-H23 1.01, 1.03, 1.70; Cl9-H23 2.86, 2.28, 1.33